Calculated reactions (electronic energies, gas phase; relative to separate molecules)

**CC(C)CC1=COC1**
* C=C(C=O)CC(C)C, barrier 28.3 ± 0.3 kcal/mol  (ring opening)
* C#CCC(C)C.C=O, barrier 79.2 ± 0.3 kcal/mol  (retro-[2+2] cycloaddition)
* C[C@@H]1C[C@@H]2CO[C@H]2C1, barrier 109.3 ± 0.3 kcal/mol
**C1=NPCO1.C=NC(C)Br**
* C[C@@H](Br)NC[C@H]1N=PCO1, barrier 28.0 ± 0.7 kcal/mol  (addition)
* CC(Br)/N=C\N1COCP1, barrier 72.6 ± 0.7 kcal/mol  (addition)
**C=N[C@@H]1N[C@H]1N.O=C=NC(=O)N=O**
* C=N[C@H]1[C@H](N)N1/C(O)=N\C(=O)N=O, barrier 35.2 ± 0.9 kcal/mol  (addition)
**C=CC#CC1=C(C)OC(O)C1**
* C=CC#CC(CC=O)C(C)=O, barrier 43.2 ± 0.5 kcal/mol
* C=CC#C/C(=C/CO)C(C)=O, barrier 61.8 ± 0.5 kcal/mol
* C=CC#C/C(C)=C(\C)OC=O, barrier 72.6 ± 0.4 kcal/mol